Isomers by computed energy, kcal/mol (gas phase, electronic energies; best shapes found; ±0.6 kcal/mol)

C/C(=C\F)C1(C)[BH2-][S+]1C  0.0
B/C(C)=C(\C)C(F)SC  8.8
C=C([BH2-][SH+]C)/C(C)=C/F  13.7
CS[C@H](F)[C@@]1(C)B[C@@H]1C  23.7